Lowest calculated barriers found (electronic energies, gas phase; relative to the pair in contact; products in contact; from a machine-learned potential)

# CC(=O)[O-].COC(=O)/C=C/[N+](=O)[O-]

| product | barrier (kJ/mol) | reaction energy (kJ/mol) |
|---|---|---|
| COC(=O)C(C=[N+]([O-])[O-])OC(C)=O | 38 ± 4 | +3 ± 4 |
| C=C([O-])O.COC(=O)/C=C/[N+](=O)[O-] | 238 ± 9 | +136 ± 9 |

* * *

# COC(=O)/C=C\c1cccs1.C[S-]

| product | barrier (kJ/mol) | reaction energy (kJ/mol) |
|---|---|---|
| CO/C([O-])=C\C=C1/SC=CC1SC | 48 ± 4 | +9 ± 4 |
| CSC.O=C([O-])/C=C\c1cccs1 | 82 ± 4 | -89 ± 4 |
| COC(=O)C=C=C=C/C=C\[S-].CS | 193 ± 4 | +129 ± 4 |

* * *

# COC(=O)/C=C/C(C)(C)C.C[O-]

| product | barrier (kJ/mol) | reaction energy (kJ/mol) |
|---|---|---|
| CO.[CH2-]OC(=O)/C=C/C(C)(C)C | 42 ± 2 | +40 ± 2 |

* * *

# COC(=O)/C=C/CCl.[OH-]

| product | barrier (kJ/mol) | reaction energy (kJ/mol) |
|---|---|---|
| COC([O-])=C=CCCl.O | 18 ± 3 | -17 ± 3 |